Computed activation energies (electronic energies, gas phase; relative to the pair in contact; ±0.7 kcal/mol)

# C=[N+]([O-])[O-].N#C/C=C/CN
* C[N+](=O)[O-].N#C/[C-]=C/CN, barrier 27.5 kcal/mol  (hydrogen transfer between molecules)
* C[N+](=O)[O-].N#C/C=[C-]/CN, barrier 30.3 kcal/mol  (hydrogen transfer between molecules)